Isomers by computed energy, kcal/mol (gas phase, electronic energies; best shapes found; from a machine-learned potential, ±0.7 kcal/mol)

isomer,energy
C=C1NC(F)N(CO)C1=N,0.0
C=C(/N=C\F)C(=N)NCO,16.5
N=C(NCO)C1=NC(F)C1,21.5